Computed reactions, easiest found (electronic energies, gas phase; reactants and products apart; closed-shell steps only; from a machine-learned potential)

From C/C(=C/CN)CCS
  C[C@H]1CCS[C@H]1CN   activation energy 2.57 ± 0.09 eV, ΔE = -0.81 ± 0.02 eV
  C/C(=[C-]/C[NH3+])CCS   activation energy 3.08 ± 0.02 eV, ΔE = 3.06 ± 0.02 eV
  C=S.CC(C)=CCN   activation energy 3.32 ± 0.09 eV, ΔE = 1.16 ± 0.02 eV
  C=CC(=C)CCS.N   activation energy 3.35 ± 0.02 eV, ΔE = 0.51 ± 0.02 eV
  C[C@H](CCS)[C@H]1CN1   activation energy 3.54 ± 0.02 eV, ΔE = 0.49 ± 0.02 eV
  C=C(C)CCS.C=N   activation energy 4.56 ± 0.02 eV, ΔE = 0.93 ± 0.02 eV

From O=C1CC[SiH2]O1
  O=CCC[SiH]=O   activation energy 2.80 ± 0.02 eV, ΔE = 1.55 ± 0.02 eV
  O=C=CC[SiH2]O   activation energy 3.17 ± 0.02 eV, ΔE = 1.15 ± 0.02 eV
  C1C[SiH2]1.O=C=O   activation energy 3.22 ± 0.02 eV, ΔE = 2.00 ± 0.02 eV
  OC1=CC[SiH2]O1   activation energy 3.24 ± 0.02 eV, ΔE = 0.90 ± 0.02 eV
  O=C=CC[SiH]=O.[H][H]   activation energy 3.78 ± 0.02 eV, ΔE = 3.16 ± 0.02 eV
  O=C(O)CC=[SiH2]   activation energy 4.04 ± 0.02 eV, ΔE = 2.67 ± 0.02 eV
  O=C1CC=[SiH]O1.[H][H]   activation energy 4.10 ± 0.02 eV, ΔE = 2.77 ± 0.02 eV

From NCC1=CONN1
  N=[NH+]/C(=C\[O-])CN   activation energy 0.28 ± 0.02 eV, ΔE = -1.26 ± 0.02 eV

From CS/C=C(/N)Br
  Br.CSC=C=N   activation energy 1.73 ± 0.02 eV, ΔE = 1.01 ± 0.02 eV
  CS[C]C(N)Br   activation energy 2.48 ± 0.02 eV, ΔE = 1.82 ± 0.02 eV
  CSCC(=N)Br   activation energy 2.71 ± 0.02 eV, ΔE = -0.35 ± 0.02 eV
  C.N=C(Br)C=S   activation energy 3.51 ± 0.02 eV, ΔE = 0.67 ± 0.02 eV

From C#CC1(N=C=S)CO1
  N#CSC=C=C1CO1   activation energy 1.46 ± 0.02 eV, ΔE = 0.49 ± 0.02 eV
  C#CC1=NC(=S)OC1   activation energy 1.75 ± 0.02 eV, ΔE = -0.97 ± 0.03 eV
  C#C/C(C[O-])=N\C#[S+]   activation energy 2.01 ± 0.09 eV, ΔE = 1.88 ± 0.09 eV
  C#C/C(C=O)=N/C=S   activation energy 2.29 ± 0.03 eV, ΔE = -0.09 ± 0.02 eV
  S=C=NC1=C=COC1   activation energy 2.55 ± 0.02 eV, ΔE = 0.19 ± 0.02 eV

From CC#CSCBr.NN1C=C1
  C=C=C(SCBr)C1CN1N   activation energy 0.92 ± 0.03 eV, ΔE = -2.66 ± 0.03 eV
  C/C(N)=C(/SCBr)C1C=N1   activation energy 0.93 ± 0.03 eV, ΔE = -4.26 ± 0.03 eV

From O[C@H]1NC=NO[C@H]1O
  O=CC(O)N/C=[NH+]\[O-]   activation energy 1.63 ± 0.03 eV, ΔE = 0.62 ± 0.02 eV
  O=CC(O)N/C=N\O   activation energy 1.86 ± 0.02 eV, ΔE = 0.32 ± 0.02 eV
  O.OC1C=NC=NO1   activation energy 2.56 ± 0.02 eV, ΔE = 0.84 ± 0.02 eV
  O=CC(O)NCN=O   activation energy 2.65 ± 0.03 eV, ΔE = 1.30 ± 0.02 eV
  O[C@H]1N[C]NO[C@H]1O   activation energy 2.80 ± 0.02 eV, ΔE = 1.09 ± 0.02 eV

From CCC1=CC(O)S1
  CCC(=S)/C=C/O   activation energy 0.69 ± 0.02 eV, ΔE = -0.32 ± 0.02 eV
  CCC(=S)CC=O   activation energy 2.15 ± 0.02 eV, ΔE = -0.40 ± 0.02 eV
  C#CCC.OC=S   activation energy 2.96 ± 0.02 eV, ΔE = 1.16 ± 0.02 eV

From C=CCC(=C=CN)CC
  C#C/C(=C/C=C)CC.N   activation energy 2.56 ± 0.03 eV, ΔE = 0.50 ± 0.03 eV
  C=C.C=CCC#CCN   activation energy 2.68 ± 0.03 eV, ΔE = 1.32 ± 0.03 eV
  C/C=C1\CCC\C1=C/N   activation energy 2.96 ± 0.09 eV, ΔE = -1.49 ± 0.03 eV
  C=C=C.CCC#CCN   activation energy 3.07 ± 0.03 eV, ΔE = 1.63 ± 0.03 eV
  CCC1=C(C=N)CCC1   activation energy 3.09 ± 0.03 eV, ΔE = -1.66 ± 0.03 eV
  CCC1=C=CNCCC1   activation energy 3.27 ± 0.03 eV, ΔE = -0.02 ± 0.03 eV
  CCC1=CC(N)CC=C1   activation energy 3.77 ± 0.09 eV, ΔE = -1.50 ± 0.03 eV

From C1NN2CC2O1.O=C1N=CC=N1
  O=c1[nH]ccn1[C@H]1NN2C[C@H]2O1   activation energy 1.30 ± 0.09 eV, ΔE = -2.14 ± 0.04 eV
  C1=NN2CC2O1.OC1=NCC=N1   activation energy 1.39 ± 0.04 eV, ΔE = -0.91 ± 0.04 eV

From BC(C)(C)CCl.N=C1[C-]=[NH+]C1=O
  CC(C)(BO[C@]12N[C@H]1C2=N)CCl   activation energy 0.83 ± 0.04 eV, ΔE = -1.80 ± 0.04 eV

From N=C=C1COC(=O)CC1=O
  N#CC1=C(O)CC(=O)OC1   activation energy 1.16 ± 0.03 eV, ΔE = -0.68 ± 0.03 eV
  C=C(C#N)C(=O)CC(=O)O   activation energy 2.62 ± 0.03 eV, ΔE = -0.71 ± 0.03 eV
  N=C=C1COC(=O)C=C1O   activation energy 2.75 ± 0.03 eV, ΔE = 0.25 ± 0.03 eV
  O=C1CC(=O)C2(C=N2)CO1   activation energy 2.82 ± 0.03 eV, ΔE = 0.86 ± 0.03 eV
  N=C=C(CO)C(=O)C=C=O   activation energy 2.98 ± 0.03 eV, ΔE = 1.01 ± 0.03 eV